Calculated reactions (electronic energies, gas phase; relative to the pair in contact; from a machine-learned potential)

C=CF.[Cl-]

| product | barrier (kJ/mol) | kind |
|---|---|---|
| C=CCl.[F-] | 208 ± 1 | substitution at carbon |
| Cl.F.[C-]#C | 256 ± 1 | loss of hydrogen chloride |

C=C[SiH3].[Cl-]

| product | barrier (kJ/mol) | kind |
|---|---|---|
| C=[C-][SiH2]Cl.[H][H] | 214 ± 1 |  |
| C#C.[H][H].[SiH2-]Cl | 338 ± 1 | loss of hydrogen |

C=CSC.[Cl-]

| product | barrier (kJ/mol) | kind |
|---|---|---|
| C=C[S-].CCl | 115 ± 1 | substitution at carbon |
| C=CCl.C[S-] | 237 ± 2 | substitution at carbon |
| C#C.C[S-].Cl | 270 ± 2 | loss of hydrogen chloride |

C#CC=C.[C-]#N

| product | barrier (kJ/mol) | kind |
|---|---|---|
| C#N.[C-]#CC=C | 49 ± 2 | hydrogen transfer between molecules |
| [CH-]=C=CCC#N | 78 ± 2 | addition |
| C=C/[C-]=C\C#N | 79 ± 2 | addition |
| [CH-]=C(C#N)C=C | 96 ± 2 | addition |

C=CC1CC1.O=P([O-])(O)O

| product | barrier (kJ/mol) | kind |
|---|---|---|
| C/C=C\CCOP(=O)([O-])O | 186 ± 3 |  |
| C=CC([CH2-])COP(=O)(O)O | 239 ± 3 |  |
| CC(OP(=O)([O-])O)C1CC1 | 242 ± 3 | addition |

C=C.O=P([O-])(O)O

| product | barrier (kJ/mol) | kind |
|---|---|---|
| CCOP(=O)([O-])O | 135 ± 2 | addition |
| O=P([O-])(O)CCO | 324 ± 2 |  |

C=CC(C)(C)C.O=P([O-])(O)O

| product | barrier (kJ/mol) | kind |
|---|---|---|
| CC(OP(=O)([O-])O)C(C)(C)C | 146 ± 3 | addition |

C=CCl.[F-]

| product | barrier (kJ/mol) | kind |
|---|---|---|
| C#C.F.[Cl-] | 33 ± 1 | loss of chloride |
| C=CF.[Cl-] | 105 ± 1 | substitution at carbon |
| Cl.F.[C-]#C | 136 ± 1 | loss of hydrogen chloride |